Isomers by computed energy, kcal/mol (electronic energies, gas phase; best shapes found; ±0.4 kcal/mol)

isomer,energy
C1=CNCCC1,0.0
C=CCCC=N,14.3
C=CC/C=C\N,15.3
C=N/C=C\CC,17.2